Computed reactions and their energies (gas phase, no zero-point energy; reactants and products apart; closed-shell steps only; from a machine-learned potential, ±0.6 kcal/mol)

product, reaction energy (kcal/mol)

Start: C=C=C1CC1=C.O=c1[nH][nH]nc1Cl
C=C1C/C1=C(/C)Oc1n[nH]nc1Cl	-38.3  (addition)
C=C=C1CC1COc1n[nH]nc1Cl	-34.3  (addition)
C=C1C2=C(C2)CC2(Cl)C(=O)NNN12	-29.1  ([4+2] cycloaddition)
C=C1OC2(CC3=C1C3)NNN=C2Cl	-9.0  ([4+2] cycloaddition)
C=C1C2=C(COC13NNN=C3Cl)C2	-5.6  ([4+2] cycloaddition)

---

Start: CC/C(N)=N/F.O=CB1NO1
CCC(=N)N(F)C(O)B1NO1	-7.3  (addition)

---

Start: CC1=C(C=S)C1.[PH2]#[N+]/C=C/[S-]
C[C@@]12CC1=CS[C@H](/C=N/P)S2	-41.7  ([4+2] cycloaddition)
C[C@@]12CC1=CSN(P)[C@H]2C=S	-25.8  ([4+2] cycloaddition)
C=C1C[C@@]1(C=S)[C@H](S)/C=N/P	-28.0  (addition)

---

Start: C/C=C/NC(F)C(C)(O)O
C/C=C/N=C\C(C)(O)O.F	+19.8  (loss of hydrogen fluoride)
C/C=C/NC(F)C(C)=O.O	+12.7  (loss of water)
CC[C@@H]1N[C@@H](F)[C@](C)(O)O1	-8.2
C/C=C/N=C/C(C)(O)O.F	+13.2  (loss of hydrogen fluoride)
CC/C=N/C(F)C(C)(O)O	-0.3  ([1,3] hydrogen shift)
C/C=C/N[C@@H](O)[C@@](C)(O)F	-0.7

---

Start: CC1(C)NN[C@@H]2C[C@@H]21
CC1(C)NC1CC=N	-11.6
C=C1CNNC1(C)C	-5.8
C=C1CC(C)(C)NN1	-14.9
CC1C=NNC1(C)C	-24.0
C.CC1=NN[C@@H]2C[C@H]12	+3.4  (loss of methane)

---

Start: CC1=CN(C)C1.COOC=O
CO[C@@]1(C)CN(C)[C@H]1OC=O	-84.5
C=C1CN(C)[C@@H]1[C@H](O)OOC	-8.7  (addition)

---

Start: C=CC(N)C(=O)SCO
C=CC(N)C(O)=S.C=O	+24.3  (loss of formaldehyde)
C=CC(N)C(=S)OCO	+9.2  ([1,3] shift of a group)
C=C[C@@H](N)[C@]1(O)OCS1	+16.7
C=C[C@@H]1N[C@@]1(O)SCO	+27.4
NC1CCOCSC1=O	-6.7
C=C/C(N)=C(\O)SCO	+12.5  ([1,3] hydrogen shift)
C#C.N/C=C(/O)SCO	+55.6  (loss of acetylene)

---

Start: CC1=CC1/C(Br)=C\Cl
C=C=C/C=C(/Br)CCl	-16.2
C=C=C/C=C(\Br)CCl	-18.0

---

Start: B[C@@H]1[C@H](CS)N(C)C(=S)N1C
BCC(CS)N(C)C(=S)N=C	+18.9

---

Start: C/N=C(/O)C(NCl)OC(C)C
CNC(=O)C(NCl)OC(C)C	-19.8  ([1,3] hydrogen shift)

---

Start: C#C/C(=C/N)SC
C=C=C=CN.C=S	+39.2
C.C#CC(=S)C=N	+21.5  (loss of methane)
C=C=C(C=N)SC	+0.8  ([1,5] hydrogen shift)
C#C[C-](CN)[S+]=C	+38.2  ([1,4] hydrogen shift)

---

Start: COC(O)(OP)C(O)=S
COC(O)(OP)C(=O)S	-3.5  ([1,3] hydrogen shift)
COC(=O)C(O)=S.OP	+0.4
CO.O=C(OP)C(O)=S	+6.2  (loss of methanol)
C=O.O/C(S)=C(/O)OP	+36.2  (loss of formaldehyde)
CO[C@@]1(O)OP[C@]1(O)S	+4.8